Loss of formaldehyde, calculated reaction energy (gas phase, electronic energies; products apart; closed-shell steps only)

reaction energy in kcal/mol
C=NC(S)CCO>>C=NC(C)S.C=O  18.5 ± 0.5
CC1(C)[C@@H](CO)C[C@@H]1Cl>>C=O.CC1(C)CCC1Cl  19.5 ± 0.6
CC(CO)P(C)(C)=O>>C=O.CCP(C)(C)=O  20.8 ± 0.6
OCCc1cnco1>>C=O.Cc1cnco1  18.5 ± 0.6
C=C(C#COC#CCO)OC>>C=C=C=COC#CCO.C=O  7.7 ± 0.5
COP(=O)(OC)OC(C)CC(C)=O>>C=O.CO[PH](=O)OC(C)CC(C)=O  43.7 ± 0.9